Calculated reactions, lowest barriers found (electronic energies, gas phase; reactants and products apart; closed-shell steps only)

{"reactant": "C=C(C)CC(C)=O", "reactions_kcal_mol": [{"product": "C=C1CC(C)(O)C1", "barrier": 62, "reaction_energy": 19, "error": 1}, {"product": "C=C(C)/C=C(\\C)O", "barrier": 65, "reaction_energy": 9, "error": 1, "type": "[1,3] hydrogen shift"}, {"product": "C=C(C)C.C=C=O", "barrier": 66, "reaction_energy": 27, "error": 1, "type": "loss of ketene"}, {"product": "C=C(C)/C=C(/C)O", "barrier": 68, "reaction_energy": 6, "error": 1, "type": "[1,3] hydrogen shift"}, {"product": "C=C(C)CC(=C)O", "barrier": 69, "reaction_energy": 11, "error": 1, "type": "[1,3] hydrogen shift"}, {"product": "CC1=CC(C)OC1", "barrier": 73, "reaction_energy": 5, "error": 2}, {"product": "C=C1COC(C)C1", "barrier": 83, "reaction_energy": 8, "error": 2}, {"product": "CC1=CC(C)(O)C1", "barrier": 89, "reaction_energy": 18, "error": 1}]}


{"reactant": "C/C=C/c1ccncc1.F", "reactions_kcal_mol": [{"product": "CCC(F)c1ccncc1", "barrier": 51, "reaction_energy": -11, "error": 1, "type": "addition"}, {"product": "CC(F)/C=C1\\C=CN=CC1", "barrier": 73, "reaction_energy": 19, "error": 1, "type": "addition"}]}


{"reactant": "C=C/C=C/CC.NO", "reactions_kcal_mol": [{"product": "C/C=C\\C(CC)NO", "barrier": 36, "reaction_energy": -17, "error": 1, "type": "addition"}, {"product": "CC/C=C/C(C)ON", "barrier": 46, "reaction_energy": -15, "error": 1, "type": "addition"}, {"product": "C/C=C/C(CC)NO", "barrier": 64, "reaction_energy": -19, "error": 1, "type": "addition"}]}


{"reactant": "C=C/C=C/c1ccc(Cl)cc1.O=[O+][O-]", "reactions_kcal_mol": [{"product": "C=C[C@@H]1OOO[C@H]1c1ccc(Cl)cc1", "barrier": 2, "reaction_energy": -50, "error": 1, "type": "[3+2] cycloaddition"}, {"product": "Clc1ccc(/C=C/C2COOO2)cc1", "barrier": 4, "reaction_energy": -51, "error": 1, "type": "[3+2] cycloaddition"}]}